[1,3] hydrogen shift, calculated (electronic energies, gas phase; closed-shell steps only; ±2 kJ/mol)

reaction energy, barrier in kJ/mol
O=C[C@H]1N[C@@]2(Br)O[C@@H]12>>O/C=C1/N[C@@]2(Br)O[C@@H]12  47  300
CSC(/N=C/N)NO>>CSC(NO)NC=N  1  214
O=C(O)OC[N+](=O)[O-]>>O=C(O)O/C=[N+](\[O-])O  78  276
O=Cc1ccccc1>>O=C=C1C=CC=CC1  149  383
CC(=N)CN(C)C(C)=O>>CC(=O)N(C)/C=C(\C)N  10  271
COC=C=C(C)Cl>>C=C(Cl)/C=C/OC  -65  294
N[C@H]1[C@@H](CO)[C@@H](S)N1N>>NC1C(CO)C([S-])[NH+]1N  28  123
N/C([O-])=C/CC=O>>[NH-]/C(O)=C/CC=O  61  158
NCO[C@]1(Br)[C@H]2C[C@H]21>>NC[OH+][C@]1(Br)[C-]2C[C@H]21  334  336
CNC(C)C(=N)CO>>CNC(C)/C(N)=C\O  4  283
CC/C(=C\O)CC(C)C>>CCC(C=O)CC(C)C  -26  280
C/C=C(\O)OCP>>CCC(=O)OCP  -110  231
CS(=O)(=O)C=O>>C=S(=O)(O)C=O  180  269
CN(C)C1(S)CCCC1>>C[NH+](C)C1([S-])CCCC1  77  122